Calculated reaction energies (electronic energies, gas phase; products apart; from a machine-learned potential, ±0.5 kcal/mol)

CCC#CC(C)([NH2:1])[SH:2] → CCC#CC(C)([NH3+:1])[S-:2] ([1,3] hydrogen shift): broken S2-H3; formed N1-H3; energy change 21 kcal/mol

C[CH2:1]C#C[C:2](C)(N)[SH:3] → C[CH:1]=C=C=[C:2](C)N.[SH2:3] (loss of hydrogen sulfide): broken C1-H4, C2-S3; formed S3-H4; energy change 22 kcal/mol

CC[C:1]#[C:2]C(C)(N)[SH:3] → CC/[CH:1]=[C:2]1\C(C)(N)[S:3]1 (rearrangement): broken S3-H4; formed C1-H4, C2-S3; energy change -14 kcal/mol


Cl[C:2]1([SiH3:1])[CH2:3][S:4]1 → Cl[C:2](=[CH2:3])[S:4][SiH3:1] (rearrangement): broken Si1-C2, C3-S4; formed Si1-S4; energy change -11 kcal/mol

[SiH3][C:1]1([Cl:2])C[S:3]1 → [SiH3][C-:1]1C[S+:3]1[Cl:2] ([1,2] shift of a group): broken C1-Cl2; formed Cl2-S3; energy change 34 kcal/mol

[SiH3][C:1]1([Cl:2])[CH2:3][S:4]1 → [SiH3][C:1]([CH2:3][Cl:2])=[S:4] (rearrangement): broken C1-Cl2, C3-S4; formed Cl2-C3; energy change 2 kcal/mol

Cl[C:2]1([SiH3:1])C[S:3]1 → Cl[CH:2]1C[S:3][SiH2:1]1 (rearrangement): broken Si1-H4, C2-S3; formed Si1-S3, C2-H4; energy change -25 kcal/mol